Calculated relative energies of isomers, kcal/mol (gas phase, no zero-point energy; best shapes found; machine-learned potential, ±0.6 kcal/mol)

C=C(CO)CC(S)C=O  0.0
OC[C@H]1CO[C@H](C=S)C1  2.2
C=C(CO)CS/C=C\O  6.1
C=C(CO)CO/C=C\S  17.4
CC1(CO/C=C\S)CO1  24.1

[SiH3]C1=COCCC1  0.0
CC1C=C([SiH3])CO1  5.2
C=C([SiH3])CCC=O  8.7
C=COCC(=C)[SiH3]  25.2

[C-]#[N+][C@@H]([SiH2]N=C)[C@@H](C)CC  0.0
CCC(C)C1=N/C(=N\C)[SiH2]1  9.2
C=NC1=N[C@H]([C@@H](C)CC)[SiH2]1  13.3
CC[C@H](C)[C@H]1N2/C(=N/C)[Si@H]12  28.0
C=NC(=[SiH2])/N=C/C(C)CC  33.9

CSC1=C(F)C=CC1  0.0
C=C1CC(F)=C1SC  23.7
CS[C@]12C[C@H]1C=C2F  43.6